Addition, calculated (electronic energies, gas phase; relative to separate molecules; closed-shell steps only; from a machine-learned potential)

(reaction energy, barrier; eV)
- C=C1NOCO1.C=COCCP → CC(CC1=NOCO1)OCCP: -1.83 ± 0.04, 1.05 ± 0.04
- C=C/C(S)=C\S.CN(N)C=C=S → CN(N)/C=C\SC/C=C(\S)C=S: -1.41 ± 0.04, 0.67 ± 0.09
- FC1(F)C=CC1.NC#CNCS → N=C=C(NCS)C1CC(F)(F)C1: -1.88 ± 0.04, 1.00 ± 0.04
- CC(=N)OCF.CNCCN=N → CN(CCN=N)C(C)(N)OCF: -0.35 ± 0.04, 1.82 ± 0.04
- C=C1CC1F.CNOC#CS → CNOC(=C=S)C[C@@H]1C[C@@H]1F: -2.38 ± 0.03, 0.58 ± 0.03
- C=NCC(=S)Cl.OC/C(Br)=C\Br → C=N/C=C(\Cl)S[C@@H](Br)[C@@H](Br)CO: -1.09 ± 0.04, 1.09 ± 0.04
- C=NOCO.CO/C(F)=N/O → COC(F)(CNOCO)N=O: 0.26 ± 0.03, 1.50 ± 0.03
- C=C(O)COC.C=C1P[C@@H]2C[C@H]12 → C=C(COC)O[C@]1(C)P[C@@H]2C[C@@H]21: -0.64 ± 0.04, 2.04 ± 0.04
- CC(O)/C=N/N.NOC=C=O → CC(/C=N/N)OC(=O)CON: -2.07 ± 0.03, 1.52 ± 0.03
- BrN=C1CC1.CN(C)C=N → CN(C)/C=N\C1(NBr)CC1: -0.71 ± 0.03, 1.39 ± 0.03
- C=C1CC(N)=N1.O=C1C/C1=C\Cl → N=C1CC(CC(Cl)C2=C(O)C2)=N1: -0.67 ± 0.04, 0.92 ± 0.04
- C/C=C\Cl.CCBOC=O → C=C[C@@H](Cl)[C@@H](O)OBCC: -0.24 ± 0.03, 2.01 ± 0.03
- C#CF.O=C(O)C1OS1 → C=C(F)OC(=O)C1OS1: -1.94 ± 0.03, 0.92 ± 0.03
- C=C1NCC1=N.O=C(O)C1OS1 → C[C@@]1(OC(=O)[C@H]2OS2)NCC1=N: -0.77 ± 0.04, 0.49 ± 0.04
- C/C=C\Cl.CCBOC=O → CCB(OC=O)C(Cl)CC: -1.38 ± 0.03, 0.42 ± 0.03
- NNCCN=S.S=CCC1=CN1 → NNCCN(S)C1(CC=S)C=N1: -2.71 ± 0.09, 0.32 ± 0.09
- C/N=C(\N)O.C=C(Br)C1=NC1 → C/C(Br)=C1/CN1N(C)C(N)=O: -0.39 ± 0.03, 2.01 ± 0.03
- C1=NO[C@@H]2C[C@H]12.SC1=C(Cl)C1 → ClC1=C(S[C@H]2NO[C@@H]3C[C@H]23)C1: -0.31 ± 0.03, 1.29 ± 0.04
- C=CNC1=NC1.CC1=NCS1 → CC1(C/C=N\C2=NC2)NCS1: -0.38 ± 0.03, 1.27 ± 0.03
- C=NCC(=S)Cl.OC/C(Br)=C\Br → C=NCC(S)(Cl)OC/C(Br)=C\Br: -0.72 ± 0.04, 1.38 ± 0.04
- C=C1NCC1=N.O=C(O)C1OS1 → NC1=C(CC2(C(=O)O)OS2)NC1: -0.92 ± 0.04, 2.55 ± 0.04
- C=CNC1=NC1.CC1=NCS1 → CC1(CCNC2=NC2)N=CS1: -0.94 ± 0.03, 1.63 ± 0.03
- C=C=C([SiH3])C1=NOO1.[NH-]/C=C\C=C1\C2O[S+]12 → C=C=C([SiH2]N/C=C\C[C-]1C2O[S+]12)C1=NOO1: -1.76 ± 0.05, 0.86 ± 0.05
- C/C=C\S.C1=NCCCO1 → CC(C=S)N1CCCOC1: -0.14 ± 0.03, 1.68 ± 0.03
- C=C(Cl)C(=O)O.OC/C=C\CF → C[C@@](Cl)(C(=O)O)[C@@H](/C=C/F)CO: -1.19 ± 0.04, 1.37 ± 0.04